Loss of hydrogen fluoride: 6 computed examples (gas phase, no zero-point energy; products apart; closed-shell steps only; ±0.6 kcal/mol)

(barrier, reaction energy; kcal/mol)
CC/C=C(\C)CC(N)F>>CC/C=C(\C)CC=N.F  46  16
NC#CCC(O)F>>F.NC#C/C=C/O  58  18
C#CCC(C)(F)CNC>>C#CCC(=C)CNC.F  63  19
OC(F)C1=CCC=CC1>>F.O=CC1=CCC=CC1  40  6
NC1(N)CC1(F)S>>F.NC1(N)CC1=S  53  19
C#CC(O)(F)NC>>C#C/C(O)=N/C.F  37  10